Isomers by computed energy, kcal/mol (gas phase, electronic energies; best shapes found; from a machine-learned potential)

C=C1C[C@@H]2C[C@H](C)C[C@H]1C2=O  0.0
C=C(C)[C@H]1C[C@@H](C)C=CC1=O  5.3 ± 0.4
C#C[C@H]1C[C@@H](C)C[C@@H](C)C1=O  22.0 ± 0.5

C[C@@H]1C[SiH2][C@H](C)[C@H](C)C1  0.0
C=C(C)C(C)[SiH2]CCC  17.3 ± 0.6
C=C(C)[SiH2]C(C)CCC  20.0 ± 0.6

CBOC(C)C1CC1  0.0
CBOCCC1CC1  3.7 ± 0.6
C[BH2-][O+]1CC=CCC1  36.6 ± 0.6
C[BH2-][O+]1CC1C1CC1  65.6 ± 0.6

CC(C)C(=N)C(C)S  0.0
CC/C(=N/S)C(C)C  8.8 ± 0.6
C/C=C(\NS)C(C)C  16.4 ± 0.6
C/C=C\C(C)(C)NS  21.2 ± 0.6

CC1=C[C@@](C)(O)[C@@H](O)S1  0.0
CC(=S)CC(C)(O)C=O  9.5 ± 0.7
C/C(S)=C/C(C)(O)C=O  15.2 ± 0.6
CC(=S)[C@@H]1[C@H](O)[C@]1(C)O  25.9 ± 0.7

N/C(F)=N\O  0.0
N/C(F)=[NH+]\[O-]  16.9 ± 0.3
NC(F)N=O  20.7 ± 0.3
ON1NC1F  42.9 ± 0.3

C/C=C/C(C)(Cl)C#N  0.0
CC1=CC(C)(Cl)C1=N  13.6 ± 0.6
CC(=C=N)/C=C(\C)Cl  19.6 ± 0.6

CCCC(C)CC(=O)Br  0.0
C[C@@H]1CCC[C@]1(O)CBr  3.3 ± 0.6
C[C@@H]1C[C@@H](C)[C@H](CBr)O1  7.0 ± 0.6
CCCC(C)C(=O)CBr  7.1 ± 0.6

C#C[C@@](C)(N)[C@](C)(F)Cl  0.0
C=C1N[C@@]1(C)[C@](C)(F)Cl  3.6 ± 0.6
C[C@]1(Cl)/C(=C\F)[C@@]1(C)N  8.8 ± 0.6
C[C@]1([C@](C)(F)Cl)[C-]=C[NH2+]1  51.6 ± 0.6

C#CC(=C)C(C)C(C)(C)OC  0.0
C=C=CCC(=C)C(C)(C)OC  0.6 ± 0.5
C#CC(C)C(=C)C(C)(C)OC  2.3 ± 0.4
C#CC(COC)C(C)=C(C)C  3.9 ± 0.5
C#C[C@@H]1C[C@@]1(C)C(C)(C)OC  5.1 ± 0.4
C=C1[C@@H]2[C@@H]1C2(C)C(C)(C)OC  17.6 ± 0.4